[1,3] hydrogen shift, calculated (gas phase, no zero-point energy; closed-shell steps only; ±0.02 eV)

reaction energy, barrier in eV
- C=C(N)B(S)C(C)F → CC(=N)B(S)C(C)F: -0.04, 2.76
- COC(=O)CC(N)=S → COC(=O)CC(=N)S: +0.55, 1.74
- NC(=S)C[N+](=O)[O-] → N=C(S)C[N+](=O)[O-]: +0.53, 1.78
- CP(C)CC(N)=S → CP(C)CC(=N)S: +0.49, 1.74
- C=C1CCNC(S)C1 → C=C1CC[NH2+]C([S-])C1: +0.85, 1.45
- NC[NH2+]CC1CC1 → [NH3+]CNCC1CC1: +0.27, 1.25
- SC/N=C1\NCS1 → [S-]C/[NH+]=C1\NCS1: +0.68, 1.58
- NC(=S)CC1CC1 → N/C(S)=C\C1CC1: +0.72, 2.50
- CCC(N)=S → C/C=C(/[NH3+])[S-]: +1.56, 3.21
- COCC(=O)CCCl → CO/C=C(/O)CCCl: +0.44, 3.01